Isomers, calculated energies in kJ/mol (gas phase, no zero-point energy; best shapes found; machine-learned potential, ±2 kJ/mol)

isomer,energy
CC(C)(C)C/C=C/CON=O,0
C=CC(CC(C)(C)C)ON=O,4
CC(C)(C)C[C@@H](N=O)[C@H]1CO1,34

isomer,energy
CC1=C(Br)C=NC1=N,0
C=C(Br)/C(C)=N\C#N,54
C/C=C(Br)/C=N\C#N,60
CC1N=C=NC=C1Br,182